Computed reactions and their energies (gas phase, electronic energies; products apart; closed-shell steps only)

Reactions of C=C(Cl)C(CC)=C(O)O
  CC/C(C(=O)O)=C(/C)Cl   reaction energy -23.4 ± 0.6 kcal/mol  ([1,5] hydrogen shift)
  CC/C(C(=O)O)=C(\C)Cl   reaction energy -19.9 ± 0.6 kcal/mol  ([1,5] hydrogen shift)
  C=C(Cl)C(=C=O)CC.O   reaction energy 13.9 ± 0.6 kcal/mol  (loss of water)
  C.C=C(Cl)C(=C)C(=O)O   reaction energy -0.4 ± 0.6 kcal/mol  (loss of methane)

Reactions of C/C(O)=C(/N)OC=S
  CC(=O)C([NH3+])([O-])C=S   reaction energy 14.1 ± 0.6 kcal/mol
  CC(=[OH+])C(=N)OC[S-]   reaction energy 42.3 ± 2.1 kcal/mol  ([1,4] hydrogen shift)

Reactions of NCC(=O)N([SiH3])CO
  C=O.NC/C(O)=N\[SiH3]   reaction energy 32.4 ± 0.6 kcal/mol  (loss of formaldehyde)
  C=NC(=O)CN.O[SiH3]   reaction energy 18.2 ± 0.6 kcal/mol
  C=O.NCC(=O)N[SiH3]   reaction energy 17.0 ± 0.6 kcal/mol  (loss of formaldehyde)
  N/C=C(/O)N([SiH3])CO   reaction energy 25.3 ± 0.6 kcal/mol  ([1,3] hydrogen shift)
  C=N[SiH3].NCC(=O)O   reaction energy 24.1 ± 0.6 kcal/mol
  NCC=O.OCN=[SiH2]   reaction energy 65.0 ± 0.6 kcal/mol

Reactions of CCC(=O)/C=N\C
  C=N/C=C(\O)CC   reaction energy -1.4 ± 0.5 kcal/mol  ([1,5] hydrogen shift)
  C=NC=C=O.CC   reaction energy 26.3 ± 0.5 kcal/mol  (loss of ethane)

Reactions of C=N[C@@H]1[C@H](C=O)CC1(C)C
  C=C(C)CC(C=O)/C=N/C   reaction energy -3.1 ± 0.7 kcal/mol
  C=C(C)CC(C=O)/C=N\C   reaction energy 1.9 ± 0.7 kcal/mol
  C/N=C/C(C)(C)CC=C=O   reaction energy -5.9 ± 0.7 kcal/mol

Reactions of C=C1[C@@](C)(F)CC[C@@]1(N)F
  C=C1C(=N)CCC1(C)F.F   reaction energy 12.6 ± 0.7 kcal/mol  (loss of hydrogen fluoride)
  C=C1CCC(N)(F)C1=C.F   reaction energy 14.7 ± 0.7 kcal/mol  (loss of hydrogen fluoride)
  C=C1C(C)=CCC1(N)F.F   reaction energy 9.9 ± 0.7 kcal/mol  (loss of hydrogen fluoride)
  C=C1C(F)=CCC1(C)F.N   reaction energy 21.0 ± 0.7 kcal/mol  (loss of ammonia)
  C[C@@]12C[C@]1(F)CC[C@@]2(N)F   reaction energy 10.3 ± 0.7 kcal/mol

Reactions of CCSC(/C=C\Br)=C(\C)F
  CCSC1=C[C@@H](Br)[C@]1(C)F   reaction energy -0.7 ± 0.7 kcal/mol  (ring closure (ring of 4))
  C=C.CC(F)C(=S)/C=C\Br   reaction energy 26.8 ± 0.7 kcal/mol  (loss of ethylene)
  C=C(F)C(=S)/C=C\Br.CC   reaction energy 23.8 ± 0.7 kcal/mol  (loss of ethane)
  CCC(C)(F)C(=S)/C=C\Br   reaction energy -2.3 ± 0.7 kcal/mol  ([1,3] shift of a group)

Reactions of CCC(C)C/C(F)=N/C
  C=C(F)NC.C=CCC   reaction energy 34.5 ± 0.6 kcal/mol
  CCC(C)/C=C(\F)NC   reaction energy 10.9 ± 0.6 kcal/mol  ([1,3] hydrogen shift)
  CN[C@@]1(F)CC[C@@H](C)C1   reaction energy -8.8 ± 0.6 kcal/mol
  C/N=C(/C)F.C=CCC   reaction energy 25.3 ± 0.6 kcal/mol

Reactions of CC(=N)[C@@H](C)[C@@](C)(F)S
  CC(=N)C(C)C(C)=S.F   reaction energy 10.8 ± 0.6 kcal/mol  (loss of hydrogen fluoride)
  CC(F)=S.CCC(C)=N   reaction energy 16.9 ± 0.6 kcal/mol

Reactions of C=CC(=S)C(C=O)SC
  C=C/C(S)=C/C=O.C=S   reaction energy 24.4 ± 0.6 kcal/mol
  C=CC(=S)/C=C/O.C=S   reaction energy 28.1 ± 0.6 kcal/mol
  CS/C=C/OCC=C=S   reaction energy 21.2 ± 0.6 kcal/mol  ([3,3] sigmatropic shift)
  C=CC1=C(SC)C(O)S1   reaction energy 2.5 ± 0.6 kcal/mol
  C/C=C([S-])\C(C=O)=[S+]/C   reaction energy 27.1 ± 2.1 kcal/mol  ([1,4] hydrogen shift)
  C/C=C1\SCSC1C=O   reaction energy -17.8 ± 0.6 kcal/mol

Reactions of CC1(C)C(=O)CCN1O
  CC(C)=NCCC(=O)O   reaction energy -39.6 ± 0.6 kcal/mol
  CC1(C)NC(O)CC1=O   reaction energy -35.5 ± 0.6 kcal/mol
  CC1(C)N=CCC1=O.O   reaction energy -25.9 ± 0.6 kcal/mol  (loss of water)
  CCC(=O)C(C)(C)N=O   reaction energy 16.7 ± 0.6 kcal/mol

Reactions of C/C=N/[SiH2]N(C)CC
  C=CN[SiH2]N(C)CC   reaction energy -1.2 ± 0.6 kcal/mol  ([1,3] hydrogen shift)
  C/C=N/[SiH2]NC.C=C   reaction energy 20.6 ± 0.6 kcal/mol  (loss of ethylene)
  C/C=N/[SiH3].C/C=N\C   reaction energy 40.5 ± 0.6 kcal/mol
  C/C=N/[SiH3].C=NCC   reaction energy 40.9 ± 0.6 kcal/mol
  C.CC1C=N[SiH2]N1C   reaction energy 4.3 ± 0.6 kcal/mol  (loss of methane)
  C/C=N/[SiH](CC)NC   reaction energy -14.0 ± 0.6 kcal/mol